Computed reactions, easiest found (gas phase, electronic energies; reactants and products apart; closed-shell steps only; machine-learned potential)

# COC(N=C(C)C)C(C)(C)Cl
1. C=O.CC(C)/N=C/C(C)(C)Cl; Ea = 47.9 ± 0.8 kcal/mol, reaction energy +14.6 ± 0.8 kcal/mol
2. C=C(C)/N=C\C(C)(C)Cl.CO; Ea = 62.2 ± 0.8 kcal/mol, reaction energy +26.0 ± 0.8 kcal/mol
3. C=C(C)NC(OC)C(C)(C)Cl; Ea = 67.2 ± 0.8 kcal/mol, reaction energy +4.1 ± 0.8 kcal/mol
4. CO/C(=[NH+]\[C-](C)C)C(C)(C)Cl; Ea = 73.4 ± 0.8 kcal/mol, reaction energy +38.6 ± 0.8 kcal/mol

# CC[C@@]1(S)OC[C@@H]1S
1. CCC(=S)C(S)CO; Ea = 31.4 ± 0.6 kcal/mol, reaction energy -10.1 ± 0.6 kcal/mol
2. C=O.CC/C(S)=C/S; Ea = 49.8 ± 0.6 kcal/mol, reaction energy +11.7 ± 0.6 kcal/mol
3. CCC(=O)C1CS1.S; Ea = 54.6 ± 0.6 kcal/mol, reaction energy -3.9 ± 0.6 kcal/mol
4. C=CS.CCC(=O)S; Ea = 58.8 ± 0.6 kcal/mol, reaction energy -2.7 ± 0.6 kcal/mol
5. CCC(=S)OCCS; Ea = 67.0 ± 0.6 kcal/mol, reaction energy -15.1 ± 0.6 kcal/mol
6. CCC(S)(C=S)OC; Ea = 71.8 ± 0.6 kcal/mol, reaction energy +4.1 ± 0.6 kcal/mol
7. CCC(=O)C(S)CS; Ea = 71.9 ± 0.6 kcal/mol, reaction energy -22.6 ± 0.6 kcal/mol

# CC1=NCC=C1.O=C(O)OCO
1. CC1=NCC(OC(=O)OCO)C1; Ea = 34.1 ± 0.8 kcal/mol, reaction energy -11.9 ± 0.8 kcal/mol
2. CC1=NCCC1OC(=O)OCO; Ea = 36.2 ± 0.8 kcal/mol, reaction energy -9.8 ± 0.8 kcal/mol
3. CC1=NCC(OCOC(=O)O)C1; Ea = 52.0 ± 0.8 kcal/mol, reaction energy -8.6 ± 0.8 kcal/mol

# C[C@@H](S)[C@@H](C)ON
1. C[C@@H](O)[C@@H](C)SN; Ea = 64.3 ± 2.1 kcal/mol, reaction energy -33.7 ± 0.5 kcal/mol
2. C=CC(C)S.NO; Ea = 71.8 ± 0.5 kcal/mol, reaction energy +19.5 ± 0.5 kcal/mol
3. C=CC(C)ON.S; Ea = 73.0 ± 0.5 kcal/mol, reaction energy +23.0 ± 0.5 kcal/mol
4. CC=S.CCON; Ea = 79.0 ± 0.5 kcal/mol, reaction energy +25.1 ± 0.5 kcal/mol

# C=C(N)C/C(CC)=C(\C)O
1. C=C(N)CC(CC)C(C)=O; Ea = 62.8 ± 0.7 kcal/mol, reaction energy -9.6 ± 0.7 kcal/mol
2. C.C=C(N)CC(=C=O)CC; Ea = 90.2 ± 0.7 kcal/mol, reaction energy +16.2 ± 0.7 kcal/mol

# C=C=C1CC(F)=C1Cl
1. C=C=C=C(Cl)C(=C)F; Ea = 35.8 ± 0.6 kcal/mol, reaction energy -1.0 ± 0.6 kcal/mol
2. C=CC1=C(Cl)C(F)=C1; Ea = 76.0 ± 0.6 kcal/mol, reaction energy +17.1 ± 0.6 kcal/mol
3. C=C=C1[C@@H]2[C@H](F)[C@@]12Cl; Ea = 82.5 ± 2.1 kcal/mol, reaction energy +27.2 ± 0.6 kcal/mol